Computed barriers for different R in [R]NC(=O)NCC(C)=O ([1,3] hydrogen shift) (gas phase, no zero-point energy; lowest routes found; ±0.03 eV)

R = ethynyl: C#CNC(=O)NCC(C)=O → C#C/N=C(\[O-])[NH2+]CC(C)=O

barrier, reaction energy (eV)
methylthio: 2.13, 1.27
carboxymethyl: 2.28, 1.39
4-pyridyl: 2.07, 1.21
H: 2.21, 1.35
tert-butyl: 2.25, 1.34
ethynyl: 2.06, 1.17